Lowest calculated barriers found (gas phase, no zero-point energy; products apart; closed-shell steps only)

{
 "reactant": "O=C1CC1C(Cl)=C=C=S",
 "reactions_kcal_mol": [
  {
   "product": "O=C1CC=C(Cl)C1=C=S",
   "reaction_energy": -55.0,
   "barrier": 10.5,
   "error": 0.6,
   "type": "[1,3] shift of a group"
  }
 ]
}
{
 "reactant": "C=C[C@](C)(S)[C@H](N)BO",
 "reactions_kcal_mol": [
  {
   "product": "C[C@]1(S)CCB(O)[C@H]1N",
   "reaction_energy": -23.5,
   "barrier": 43.4,
   "error": 0.7
  },
  {
   "product": "C[C@@H]1B(O)[C@@H](N)[C@@]1(C)S",
   "reaction_energy": -5.7,
   "barrier": 44.4,
   "error": 0.7
  },
  {
   "product": "C=CC(C)(CN)SBO",
   "reaction_energy": -16.0,
   "barrier": 64.4,
   "error": 0.6
  }
 ]
}
{
 "reactant": "C/C=C/C(C)F",
 "reactions_kcal_mol": [
  {
   "product": "C=C/C=C/C.F",
   "reaction_energy": 12.1,
   "barrier": 57.5,
   "error": 0.4,
   "type": "loss of hydrogen fluoride"
  },
  {
   "product": "CC=C=CC.F",
   "reaction_energy": 25.9,
   "barrier": 73.3,
   "error": 0.5,
   "type": "loss of hydrogen fluoride"
  },
  {
   "product": "C=C/C=C\\C.F",
   "reaction_energy": 13.2,
   "barrier": 73.5,
   "error": 0.5,
   "type": "loss of hydrogen fluoride"
  },
  {
   "product": "CC[C@H]1C[C@H]1F",
   "reaction_energy": 12.6,
   "barrier": 82.8,
   "error": 2.0
  }
 ]
}
{
 "reactant": "C=C(SC(C)C)C(N)O",
 "reactions_kcal_mol": [
  {
   "product": "C=C(C=O)SC(C)C.N",
   "reaction_energy": 10.4,
   "barrier": 38.8,
   "error": 0.6,
   "type": "loss of ammonia"
  },
  {
   "product": "C=C(C=N)SC(C)C.O",
   "reaction_energy": 10.4,
   "barrier": 55.2,
   "error": 0.6,
   "type": "loss of water"
  },
  {
   "product": "C=C(S)C(N)O.C=CC",
   "reaction_energy": 24.4,
   "barrier": 67.4,
   "error": 0.6,
   "type": "loss of propene"
  }
 ]
}